Addition: 6 computed examples (gas phase, no zero-point energy; relative to separate molecules; closed-shell steps only)

barrier, reaction energy in kcal/mol
- CN=C=C(F)Cl.NC1CC=NC1 → CN[C][C@](F)(Cl)N[C@@H]1CC=NC1: 19.7 ± 0.8, -13.7 ± 0.8
- NC1=C(O)C1.S=C1CCCO1 → N[C@]1([C@@]2(S)CCCO2)CC1=O: 21.6 ± 0.8, -32.8 ± 0.8
- BrSC1C=C1.CN(C)NC#N → CN(C)N=C=N[C@H]1C[C@H]1SBr: 26.1 ± 0.8, -36.7 ± 0.8
- C=CC1CC1=O.NN1NN1 → C[C@H](NN1NN1)[C@@H]1CC1=O: 60.9 ± 0.7, -22.8 ± 0.7
- C#CC=C=NC.CC(C)(N)CCl → C=C=C/C(CC(C)(N)CCl)=N\C: 61.1 ± 2.2, -32.1 ± 0.8
- OC1=C[C@H]2O[C@@H]12.SCC1=CCC1 → O[C@@]1(C2(CS)CCC2)C=C2O[C@H]21: 73.4 ± 2.2, +30.5 ± 0.8